Isomers by computed energy, kJ/mol (electronic energies, gas phase; best shapes found)

| isomer | energy |
|---|---|
| C=C(C)C=C=[N+]=C(C)C | 0 |
| C=C=CC#[N+]C(C)(C)C | 13 ± 3 |
| C=CC=C=NC([CH2+])(C)C | 182 ± 9 |

| isomer | energy |
|---|---|
| C=C(C)C(=C)CC=C=O | 0 |
| C=CCC(=C=O)C(=C)C | 1 ± 2 |
| C=C(C)[C@@]12C[C@@H](C1)C2=O | 69 ± 2 |

| isomer | energy |
|---|---|
| C/C=C(\Br)SSC | 0 |
| CC(CS)C(=S)Br | 2 ± 2 |
| CSC(C)C(=S)Br | 6 ± 2 |
| C[C@H]1CS[C@]1(S)Br | 15 ± 2 |
| C/C(CS)=C(/S)Br | 19 ± 2 |
| CC1CS[SH+][C-]1Br | 150 ± 2 |

| isomer | energy |
|---|---|
| C/N=C(\Br)C(=N)O/C=C/Cl | 0 |
| CN1[C@H](Cl)[C@H]2OC(=N)[C@]21Br | 42 ± 3 |
| CN1[C@@H](Br)[C@H](OC#N)[C@H]1Cl | 43 ± 3 |
| C=N[C@H](Cl)[C@H]1OC(N)=C1Br | 71 ± 3 |